Calculated relative energies of isomers, kcal/mol (gas phase, no zero-point energy; best shapes found; machine-learned potential, ±0.6 kcal/mol)

CC(=N)[SiH2]C(S)C(C)C < C=C(C)[C@H](S)[SiH2][C@H](C)N ≈ CC1(C)[C@H](S)[SiH2][C@]1(C)N < CC(C)C(C)(N)[SiH2]C=S < CC(N)([SiH3])C(C)(C)C=S
0, 6, 6, 10, 14